Isomers, calculated energies in kcal/mol (gas phase, electronic energies; best shapes found; from a machine-learned potential, ±0.6 kcal/mol)

| isomer | energy |
|---|---|
| C=c1c(=C=O)sc(=N)n1CC | 0 |
| CC/N=C(\C)C(=C=O)SC#N | 9 |
| C/C=N/C1(C)N[C]SC1=C=O | 29 |

| isomer | energy |
|---|---|
| C[C@@H]1NC[C@@](C)(F)CO1 | 0 |
| C/C=N/CC(C)(F)CO | 9 |
| C=COCC(C)(F)CN | 21 |

| isomer | energy |
|---|---|
| N#C/C(=C/N)C1=NCC1 | 0 |
| N#C/C(C=N)=C1\CCN1 | 3 |
| C=NC(=C)/C(C#N)=C\N | 4 |
| CCN=C=C(C#N)C=N | 14 |
| N#C/C(CN)=C1\CC=N1 | 19 |

| isomer | energy |
|---|---|
| C[C@@H]1OCC[C@H]1F | 0 |
| C/C=C(\F)CCO | 8 |
| CCC1(F)CCO1 | 8 |

| isomer | energy |
|---|---|
| B1C[C@@H]2CCN[Si@@H]2S1 | 0 |
| SB1CC2CCN1[SiH2]2 | 24 |
| CC1C2C[BH-]3N([SiH2]2)[S+]31 | 40 |
| SBCC1CC=N[SiH2]1 | 43 |
| B1CC2CCN([SiH2]2)S1 | 44 |
| C=CC1C[BH2-][S+]=N[SiH2]1 | 94 |

| isomer | energy |
|---|---|
| CC1CNCC(N)=N1 | 0 |
| CC1CNCC(=N)N1 | 2 |
| C=NC/C(N)=N\CC | 19 |
| CNCC(C)N=C=N | 19 |
| C=NCC(N)/N=C/C | 25 |
| C[C@@H]1CN2C[C@]2(N)N1 | 27 |
| C/C=N\C(N)=C/NC | 28 |

| isomer | energy |
|---|---|
| CO[C@@H]1CO[C@H](C)[C@@H]1O | 0 |
| CO[C@@H]1CO[C@H](C)CO1 | 0 |
| COCCOC(C)C=O | 12 |
| CCOCC(C=O)OC | 13 |
| COC[C@@H]1O[C@H](C)[C@@H]1O | 15 |

| isomer | energy |
|---|---|
| Cc1cc(C=O)c[nH]1 | 0 |
| CC1=NCC(C=O)=C1 | 15 |
| C=C=C/C(C=O)=C\N | 43 |
| CC1=CC(C=O)=[C-][NH2+]1 | 73 |

| isomer | energy |
|---|---|
| C=C1CCC(Br)N=C1C | 0 |
| CC1=NCCC=C1CBr | 1 |
| CC1=C(CBr)CCC=N1 | 2 |
| CC1=NC=CCC1CBr | 3 |
| C[C@@]12N[C@@H]1CC=C2CBr | 18 |

| isomer | energy |
|---|---|
| C[C@@H](Cl)CC(=N)[C@@H](C)Cl | 0 |
| C[C@@H](Cl)[C@]1(N)C[C@@H](Cl)C1 | 8 |
| C[C-](Cl)[C@]1([NH3+])C[C@@H](Cl)C1 | 72 |